CP(C)C#N with 4 partners: lowest computed barriers found (electronic energies, gas phase; relative to separate molecules; closed-shell steps only; machine-learned potential)

formic acid: CP(C)C(=N)OC=O, barrier 24.4 ± 0.6 kcal/mol, ΔE 4.5 ± 0.6 kcal/mol
furan: CP(C)C1=N[C@@H]2C=C[C@H]1O2, barrier 33.3 ± 0.7 kcal/mol, ΔE 17.4 ± 0.7 kcal/mol
phosphaethene: CP(C)C12C[PH]1=N2, barrier 47.0 ± 0.5 kcal/mol, ΔE -10.8 ± 0.5 kcal/mol
methyl vinyl ether: C/N=C(\CC=O)P(C)C, barrier 73.0 ± 2.1 kcal/mol, ΔE -12.8 ± 0.6 kcal/mol